Loss of hydrogen bromide, calculated barrier and reaction energy (electronic energies, gas phase; products apart; closed-shell steps only; from a machine-learned potential, ±0.6 kcal/mol)

(barrier, reaction energy; kcal/mol)
C=C=C(C(C)=O)C(C)Br | Br.C=C=C(C=C)C(C)=O | 49 | 22
C/C(CC(C)(C)Br)=N\N | Br.C=C(C)C/C(C)=N/N | 46 | 22
C/C(F)=C(/Br)CO | Br.CC(F)=C=CO | 78 | 30
C/C=C(/C)C(C)(Br)C=N | Br.C=C(C=N)/C(C)=C\C | 42 | 15
CS/C(C)=C(\C=N\N)CBr | Br.C=C(/C=N/N)C(=C)SC | 36 | 23
CNC(S)CBr | Br.C=C(S)NC | 61 | 16
C=CC(N)(Br)CC | Br.C=C/C(N)=C/C | 21 | 18
C/C=C(/C)C(C)(Br)C=N | Br.C=C/C(C)=C(\C)C=N | 37 | 13
C/C=C1\OCOC1(Cl)Br | Br.C=CC1=C(Cl)OCO1 | 39 | 22
C[C@@H](N)[C@H](Br)[C@H](O)C#N | Br.C/C(N)=C\C(O)C#N | 56 | 16